Lowest calculated barriers found (gas phase, no zero-point energy; reactants and products apart; closed-shell steps only; machine-learned potential)

# C[C@H](Cl)[C@](O)(S)Cl
1. CC(Cl)C(=O)S.Cl; barrier 110 ± 2 kJ/mol, ΔE 4 ± 2 kJ/mol  (loss of hydrogen chloride)
2. CC(Cl)C(O)=S.Cl; barrier 137 ± 2 kJ/mol, ΔE 16 ± 2 kJ/mol  (loss of hydrogen chloride)
3. CC(Cl)C(=S)Cl.O; barrier 185 ± 2 kJ/mol, ΔE 52 ± 2 kJ/mol  (loss of water)
4. CC(Cl)C(=O)Cl.S; barrier 196 ± 2 kJ/mol, ΔE 23 ± 2 kJ/mol  (loss of hydrogen sulfide)
5. CC(S)C(O)(Cl)Cl; barrier 221 ± 2 kJ/mol, ΔE 0 ± 2 kJ/mol

---

# ClC1CSC1.N/C=C1\CC1Br
1. N=C[C@]1(C[C@@H](Cl)CS)C[C@@H]1Br; barrier 203 ± 3 kJ/mol, ΔE -152 ± 3 kJ/mol
2. [NH3+][CH-][C@]1([C@H]2SC[C@@H]2Cl)C[C@@H]1Br; barrier 298 ± 3 kJ/mol, ΔE 96 ± 3 kJ/mol  (addition)

---

# C=C(O)C(=C\Cl)/C=N/C
1. CN/C=C1\C(=O)CC1Cl; barrier 186 ± 9 kJ/mol, ΔE -40 ± 3 kJ/mol

---

# CC(CN)C(=O)CO
1. C/C=C(/O)CO.C=N; barrier 203 ± 2 kJ/mol, ΔE 152 ± 2 kJ/mol
2. C[C@H]1CN[C@@]1(O)CO; barrier 210 ± 2 kJ/mol, ΔE 55 ± 2 kJ/mol
3. C/C(CN)=C(/O)CO; barrier 231 ± 2 kJ/mol, ΔE 37 ± 2 kJ/mol
4. C[C@H](CN)[C@]1(O)CO1; barrier 233 ± 2 kJ/mol, ΔE 91 ± 2 kJ/mol
5. C=C(C)C(=O)CO.N; barrier 240 ± 2 kJ/mol, ΔE 51 ± 2 kJ/mol  (loss of ammonia)
6. CC(CN)/C(O)=C\O; barrier 297 ± 2 kJ/mol, ΔE 48 ± 2 kJ/mol  ([1,3] hydrogen shift)
7. C/C(CN)=C(\O)CO; barrier 309 ± 2 kJ/mol, ΔE 54 ± 2 kJ/mol  ([1,3] hydrogen shift)
8. C=O.CCCN.[C-]#[O+]; barrier 330 ± 3 kJ/mol, ΔE 117 ± 2 kJ/mol
9. CC1CNC1=O.CO; barrier 394 ± 2 kJ/mol, ΔE 68 ± 2 kJ/mol  (loss of methanol)
10. C=O.CC(C=O)CN; barrier 452 ± 2 kJ/mol, ΔE 110 ± 2 kJ/mol  (loss of formaldehyde)

---

# OC1(S)NO1.S=C/C=C/C=S
1. S=C[C@H](/C=C\S)O[C@]1(S)NO1; barrier 110 ± 3 kJ/mol, ΔE -18 ± 3 kJ/mol  (addition)
2. O[C@]1(S[C@@H](S)/C=C/C=S)NO1; barrier 127 ± 4 kJ/mol, ΔE -76 ± 3 kJ/mol  (addition)

---

# CCC/N=C(\C)N
1. CCCNC(C)=N; barrier 183 ± 2 kJ/mol, ΔE -9 ± 2 kJ/mol  ([1,3] hydrogen shift)
2. C=C.C=NC(C)N; barrier 283 ± 2 kJ/mol, ΔE 159 ± 2 kJ/mol  (loss of ethylene)
3. C.CCCN=C=N; barrier 398 ± 2 kJ/mol, ΔE 79 ± 2 kJ/mol  (loss of methane)

---

# CC/N=C(/N)OO
1. CCN=C=N.OO; barrier 226 ± 2 kJ/mol, ΔE 90 ± 2 kJ/mol

---

# CCP(N)NC.NN/C=C(/N)O
1. CCP([NH-])[NH2+]C.N=C(O)CNN; barrier 173 ± 4 kJ/mol, ΔE 93 ± 4 kJ/mol